Isomers, calculated energies in kcal/mol (electronic energies, gas phase; best shapes found; from a machine-learned potential, ±0.5 kcal/mol)

| isomer | energy |
|---|---|
| CO/C([O-])=C1/C(=O)OC(=O)C1CC=O | 0 |
| CO/C([O-])=C1/C(=O)OC(=O)C1/C=C/O | 13 |
| CO/C([O-])=C1/C(=O)OC(=O)C1C[C]O | 49 |

| isomer | energy |
|---|---|
| C/C(N)=P/C=O | 0 |
| NC(=P)CC=O | 8 |
| C=C(N)P1CO1 | 13 |
| C=C(N)PC=O | 15 |
| C=C(N)/P=C/O | 20 |